Calculated reaction energies (gas phase, no zero-point energy; reactants and products apart; closed-shell steps only; ±3 kJ/mol)

COCCPc1ccc(OC)cc1

| product | reaction energy (kJ/mol) |
|---|---|
| C=Pc1ccc(OC)cc1.COC | 101 |

* * *

C/N=N/C1CO1.N=CC1CC1

| product | reaction energy (kJ/mol) |
|---|---|
| C=NN([C@@H]1CO1)[C@@H](N)C1CC1 | -66 |
| C=NN(NCC1CC1)C1CO1 | 24 |

* * *

C=C(N)BOC.O=C1OC1(F)S

| product | reaction energy (kJ/mol) |
|---|---|
| CO[BH-](SC1(F)OC1=O)C(C)=[NH2+] | -120 |